Loss of hydrogen sulfide, calculated barrier and reaction energy (gas phase, no zero-point energy; products apart; closed-shell steps only)

(barrier, reaction energy; kJ/mol)
CC(C)C/C(=C/O)CS>>C=C(C=O)CC(C)C.S  155 ± 3  43 ± 3
SNNCCl>>N=NCCl.S  175 ± 9  37 ± 1
OC1=C(F)C(S)C1>>OC1=C(F)C=C1.S  294 ± 2  258 ± 2
CC1=C(F)[C@H](C)[C@]1(S)Cl>>CC1=C(F)C(C)=C1Cl.S  301 ± 3  240 ± 3
CSCS/C(C)=C/CS>>C=CC(=C)SCSC.S  209 ± 3  81 ± 3
NCC#CCS>>C=C=C=CN.S  272 ± 2  84 ± 2
CNNC(CS)ONC>>C=C(NNC)ONC.S  336 ± 9  96 ± 3
CC(S)C(=C=O)CF>>C=CC(=C=O)CF.S  255 ± 2  82 ± 2
CC1(C)CC(S)O1>>CC1(C)C=CO1.S  257 ± 2  115 ± 2
CCOC(C)(S)O/C(C)=C/F>>C=C(OCC)O/C(C)=C/F.S  168 ± 3  74 ± 3
O[C@H](CCS)[C@@H](S)Cl>>O=C(CCl)CCS.S  328 ± 2  30 ± 2
O[C@H](CCS)[C@@H](S)Cl>>C=C[C@@H](O)[C@@H](S)Cl.S  315 ± 2  96 ± 2